Isomers, calculated energies in kJ/mol (gas phase, electronic energies; best shapes found; ±2 kJ/mol)

isomer,energy
C=C([SiH3])CN(C)C,0
CN(C)C/C=C\[SiH3],16
CN(C)[C@@H]1C[C@@H]1[SiH3],19
CN(C[SiH3])C1CC1,38
[CH2-][NH+](C)C1CC1[SiH3],281